Easiest reactions found, calculated (electronic energies, gas phase; reactants and products apart; closed-shell steps only)

{
  "reactant": "C/C(N=S)=N\\CO",
  "reactions_kcal_mol": [
    {
      "product": "CC12N=S1N2CO",
      "barrier": 14.4,
      "reaction_energy": -15.4,
      "error": 2.1
    },
    {
      "product": "C/C(=N/S)N1CO1",
      "barrier": 51.3,
      "reaction_energy": 26.2,
      "error": 2.1
    }
  ]
}
{
  "reactant": "CC/C=C(/C)F.COC#CPC",
  "reactions_kcal_mol": [
    {
      "product": "CC[C@H](C(=C=PC)OC)[C@@H](C)F",
      "barrier": 27.9,
      "reaction_energy": -36.8,
      "error": 0.8,
      "type": "addition"
    }
  ]
}
{
  "reactant": "C=C(C#N)C(=O)NS",
  "reactions_kcal_mol": [
    {
      "product": "C=C(C#N)/C(O)=N\\S",
      "barrier": 46.4,
      "reaction_energy": 11.3,
      "error": 0.6,
      "type": "[1,3] hydrogen shift"
    },
    {
      "product": "N=C=C1CSNC1=O",
      "barrier": 61.5,
      "reaction_energy": 8.3,
      "error": 0.7
    },
    {
      "product": "C=C1C(=N)N(S)C1=O",
      "barrier": 65.4,
      "reaction_energy": 13.6,
      "error": 0.6
    },
    {
      "product": "C=C(C#N)C(O)N=S",
      "barrier": 70.6,
      "reaction_energy": 35.1,
      "error": 2.1
    },
    {
      "product": "C=CC#N.O=C=NS",
      "barrier": 77.2,
      "reaction_energy": 19.0,
      "error": 0.6
    }
  ]
}
{
  "reactant": "C=C(F)C(=O)C(C)(C)N",
  "reactions_kcal_mol": [
    {
      "product": "C=C(F)C1(O)NC1(C)C",
      "barrier": 60.4,
      "reaction_energy": 18.4,
      "error": 0.6
    },
    {
      "product": "CC(C)(N)C1=C(F)CO1",
      "barrier": 61.5,
      "reaction_energy": 31.2,
      "error": 0.6,
      "type": "ring closure (ring of 4)"
    },
    {
      "product": "CC(C)=N.CC(F)=C=O",
      "barrier": 66.0,
      "reaction_energy": 33.4,
      "error": 0.6
    },
    {
      "product": "C=C(C)C(=O)C(=C)F.N",
      "barrier": 68.6,
      "reaction_energy": 16.5,
      "error": 0.6,
      "type": "loss of ammonia"
    },
    {
      "product": "C=C(C)N.CC(F)=C=O",
      "barrier": 71.2,
      "reaction_energy": 37.2,
      "error": 0.6
    },
    {
      "product": "C#CC(=O)C(C)(C)N.F",
      "barrier": 79.9,
      "reaction_energy": 26.7,
      "error": 0.6,
      "type": "loss of hydrogen fluoride"
    }
  ]
}
{
  "reactant": "CO[C@H]1CC=C[C@]1(C)O",
  "reactions_kcal_mol": [
    {
      "product": "COC1C=CC=C1C.O",
      "barrier": 65.3,
      "reaction_energy": 14.4,
      "error": 0.4,
      "type": "loss of water"
    },
    {
      "product": "C=C1C=CCC1OC.O",
      "barrier": 67.5,
      "reaction_energy": 12.9,
      "error": 0.4,
      "type": "loss of water"
    },
    {
      "product": "C.COC1C=CC=C1O",
      "barrier": 73.9,
      "reaction_energy": 21.2,
      "error": 0.4,
      "type": "loss of methane"
    },
    {
      "product": "C=CCC(OC)C(C)=O",
      "barrier": 83.8,
      "reaction_energy": 6.2,
      "error": 0.4
    },
    {
      "product": "COC1CC=C=C1C.O",
      "barrier": 86.9,
      "reaction_energy": 71.9,
      "error": 0.4,
      "type": "loss of water"
    },
    {
      "product": "C.COC1CC=CC1=O",
      "barrier": 91.7,
      "reaction_energy": 6.7,
      "error": 0.4,
      "type": "loss of methane"
    }
  ]
}
{
  "reactant": "COCN1[C@H]2O[C@]21C",
  "reactions_kcal_mol": [
    {
      "product": "COC/N=C/C(C)=O",
      "barrier": 2.9,
      "reaction_energy": -69.5,
      "error": 0.6
    },
    {
      "product": "COC/N=C(\\C)C=O",
      "barrier": 2.9,
      "reaction_energy": -66.4,
      "error": 0.6
    }
  ]
}
{
  "reactant": "C[C@H]1CCC=C[C@@]1(C)O",
  "reactions_kcal_mol": [
    {
      "product": "C[C@H]1CCC[C@H]2O[C@@]12C",
      "barrier": 70.7,
      "reaction_energy": 9.2,
      "error": 0.4
    },
    {
      "product": "C=CCCC(C)C(C)=O",
      "barrier": 74.9,
      "reaction_energy": 8.9,
      "error": 2.0
    },
    {
      "product": "CC1=C=CCCC1C.O",
      "barrier": 84.2,
      "reaction_energy": 53.1,
      "error": 0.4,
      "type": "loss of water"
    },
    {
      "product": "C.CC1CCC=CC1=O",
      "barrier": 87.5,
      "reaction_energy": 4.7,
      "error": 0.4,
      "type": "loss of methane"
    },
    {
      "product": "CCCC/C=C\\C(C)=O",
      "barrier": 89.3,
      "reaction_energy": 8.3,
      "error": 0.4
    }
  ]
}
{
  "reactant": "CN[C@H]1C(=N)C[C@]1(C)N",
  "reactions_kcal_mol": [
    {
      "product": "CNC(C(C)=N)C(C)=N",
      "barrier": 51.5,
      "reaction_energy": -10.1,
      "error": 2.1
    },
    {
      "product": "CNCC(=N)CC(C)=N",
      "barrier": 86.7,
      "reaction_energy": -9.3,
      "error": 0.6
    }
  ]
}